Computed reactions, easiest found (electronic energies, gas phase; products apart; machine-learned potential)

product, reaction energy, barrier (eV)

Reactions of CC(=N)CN(C)CN
CN1CNC(C)(N)C1	-0.30 ± 0.02	2.12 ± 0.03
C=N.CNCC(C)=N	0.90 ± 0.02	2.40 ± 0.02
C=C(N)CN(C)CN	0.14 ± 0.02	2.90 ± 0.02
CN1C[C@](C)(N)[C@@H]1N	0.10 ± 0.02	3.12 ± 0.09
C.CN(CN)CC#N	0.26 ± 0.02	4.39 ± 0.03
C.CN(C=C=N)CN	1.49 ± 0.02	4.43 ± 0.02

* * *

Reactions of CO[C@H](C)O[C@H](O)OC
CC=O.CO.COC=O	0.58 ± 0.02	1.50 ± 0.02
CO.COC(C)OC=O	0.12 ± 0.02	1.97 ± 0.02
CCOC.COC(=O)O	-0.43 ± 0.02	3.12 ± 0.02
CC=O.COC(O)OC	0.51 ± 0.02	3.71 ± 0.02

* * *

Reactions of C=N[C@]1(F)CCCC[C@H]1O
C/N=C(\F)CCCCC=O	0.42 ± 0.03	2.18 ± 0.03
C=NC(F)(C=O)CCCC	0.80 ± 0.03	4.09 ± 0.03